Isomers, calculated energies in kcal/mol (gas phase, no zero-point energy; best shapes found)

isomer,energy
N#CC1=C(N)C(O)SC1,0
N#C/C(CS)=C(\N)C=O,12 ± 1
N#C[C@H]1CS[C@@]1(N)C=O,16 ± 1
N#CC(=C/S)/C(N)=C\O,27 ± 1
N=C=C(CS)C(=N)C=O,37 ± 1
C=C(C#N)/C(N)=C\OS,47 ± 1
N#CC(C[S-])C(=[NH2+])C=O,53 ± 2

isomer,energy
CC(C)CC[Se](C)=O,0
CC(C)C[CH-][Se+](C)O,19 ± 1
[CH2-][Se+](C)OCC(C)C,28 ± 1